Easiest reactions found, calculated (gas phase, no zero-point energy; reactants and products apart; closed-shell steps only)

# C#Cc1nnn(O)c1C.C/C=C/C#CO

| product | barrier (kcal/mol) | reaction energy (kcal/mol) | kind |
|---|---|---|---|
| C#CC1=NN(C(C)C=C=CO)N(O)C1=C | 35.1 ± 1.1 | 0.0 ± 1.1 | addition |

---

# C[O+]1C/C1=C\C(C)(C)C

| product | barrier (kcal/mol) | reaction energy (kcal/mol) | kind |
|---|---|---|---|
| C=[O+]CC(=C)C(C)(C)C | 21.8 ± 0.4 | -20.8 ± 0.4 |  |

---

# C[C@H](N)CO[C@H](C)N

| product | barrier (kcal/mol) | reaction energy (kcal/mol) | kind |
|---|---|---|---|
| CC(N)CO.CC=N | 56.2 ± 0.6 | 14.8 ± 0.6 |  |
| C=CN.CC(N)CO | 60.5 ± 0.6 | 17.8 ± 0.6 |  |
| CC(N)CN.CC=O | 76.7 ± 0.6 | 11.1 ± 0.6 | loss of acetaldehyde |
| C=CCOC(C)N.N | 76.9 ± 0.6 | 19.6 ± 0.6 | loss of ammonia |
| C.CC(N)OCC=N | 89.2 ± 2.1 | 18.1 ± 0.6 | loss of methane |
| C.CC(N)COC=N | 91.2 ± 2.1 | 8.5 ± 0.6 | loss of methane |

---

# CN(C)C1CS1.F

| product | barrier (kcal/mol) | reaction energy (kcal/mol) | kind |
|---|---|---|---|
| CN(C)C(S)CF | 49.7 ± 0.5 | -7.2 ± 0.5 |  |
| CC(SF)N(C)C | 74.6 ± 0.5 | 3.5 ± 0.5 |  |